Computed reactions, easiest found (gas phase, no zero-point energy; products apart, ions in contact; ±3 kJ/mol)

Start: CN/C(N)=C(\NC)C(C)(F)Cl
1. CNC(=[NH2+])/C(NC)=C(/C)F.[Cl-]; barrier 22 kJ/mol, energy change -10 kJ/mol  (dissociation)
2. CNC(=[NH2+])/C(NC)=C(\C)F.[Cl-]; barrier 23 kJ/mol, energy change -27 kJ/mol  (dissociation)
3. C.CNC(=N)/C(NC)=C(/F)Cl; barrier 313 kJ/mol, energy change 70 kJ/mol  (loss of methane)